Isomers, calculated energies in kcal/mol (gas phase, no zero-point energy; best shapes found; ±0.7 kcal/mol)

ClC1=Cc2oc(Cl)cc2C1  0.0
O=C1C=C(Cl)CC1C#CCl  22.1
OC1=C(C#CCl)CC(Cl)=C1  26.4
ClC1=C=C2CC(Cl)=CC2O1  60.3
C=C(Cl)C1C(=O)C=C=C1Cl  63.2